[R]C1CCC(=O)N1: computed barriers for 39 substituents R (gas phase, no zero-point energy; closed-shell steps only; lowest routes found)

R = acetoxy: CC(=O)OC1CCC(=O)N1 → CC(=O)OC(=N)CCC=O

barrier, reaction energy (kJ/mol)
- dimethylamino  309 ± 3  85 ± 3
- amino  324 ± 2  78 ± 2
- methoxy  351 ± 3  82 ± 2
- 2-thienyl  356 ± 3  107 ± 3
- methylthio  357 ± 2  99 ± 2
- dimethylphosphino  361 ± 3  121 ± 3
- 2-furyl  361 ± 3  103 ± 3
- isopropenyl  362 ± 3  114 ± 3
- phenoxy  363 ± 4  104 ± 4
- phenyl  366 ± 4  113 ± 4
- trimethylsilyl  366 ± 3  117 ± 3
- 4-fluorophenyl  366 ± 4  112 ± 4
- cyclobutyl  367 ± 3  121 ± 3
- 4-chlorophenyl  368 ± 4  113 ± 4
- tert-butyl  368 ± 3  117 ± 3
- methyl  372 ± 2  114 ± 2
- isopropyl  372 ± 3  124 ± 3
- cyclopropyl  375 ± 3  117 ± 3
- allyl  376 ± 3  121 ± 3
- aminomethyl  379 ± 2  116 ± 2
- oxiranyl  381 ± 3  114 ± 3
- dihydroxyboryl  382 ± 3  106 ± 3
- propargyl  383 ± 3  127 ± 3
- 2-hydroxyethyl  383 ± 3  113 ± 3
- methoxymethyl  385 ± 3  119 ± 3
- acetyl  388 ± 3  113 ± 3
- carboxymethyl  388 ± 3  129 ± 3
- formyl  389 ± 2  111 ± 2
- fluoro  391 ± 2  105 ± 2
- H  392 ± 2  123 ± 2
- chloro  392 ± 2  118 ± 2
- carboxy  394 ± 3  119 ± 3
- cyano  395 ± 2  116 ± 2
- bromo  395 ± 2  121 ± 2
- acetoxy  398 ± 3  122 ± 3
- fluoromethyl  399 ± 2  119 ± 2
- difluoromethyl  402 ± 3  130 ± 3
- methylsulfonyl  405 ± 3  122 ± 3
- trifluoromethyl  410 ± 3  136 ± 3